Calculated reactions, lowest barriers found (electronic energies, gas phase; products apart; closed-shell steps only; ±0.6 kcal/mol)

reactant: BP(C)C(Cl)(Br)CSC
product: BCPC(Cl)(Br)CSC
barrier: 24.8 kcal/mol
reaction energy: +3.3 kcal/mol

* * *

reactant: CP[C@@]1(C)NN1[C@@H](C)O
product: CC=O.CPC1(C)NN1
barrier: 46.5 kcal/mol
reaction energy: +13.6 kcal/mol

reactant: CP[C@@]1(C)NN1[C@@H](C)O
product: C/P=C(\C)NNC(C)O
barrier: 53.8 kcal/mol
reaction energy: -11.2 kcal/mol

reactant: CP[C@@]1(C)NN1[C@@H](C)O
product: C/P=C(/C)N(N)C(C)O
barrier: 58.7 kcal/mol
reaction energy: -7.9 kcal/mol